Lowest calculated barriers found (gas phase, electronic energies; products apart; closed-shell steps only; from a machine-learned potential, ±1.9 kJ/mol)

Reactions of CCCC(/C=C/OC)C(C)C

| product | barrier (kJ/mol) | reaction energy (kJ/mol) |
|---|---|---|
| C=CC.CCC/C=C/COC | 271 | 117 |
| CCCC(C(C)C)C1COC1 | 344 | 22 |